Computed activation energies (electronic energies, gas phase; machine-learned potential, ±0.02 eV)

product, barrier (eV)

CC1=C(C(O)(O)S)C1
CC1=C(C(=O)O)C1.S	1.34  (loss of hydrogen sulfide)
CC1=C(C(O)=S)C1.O	1.59  (loss of water)
CC1=C(C(=O)S)C1.O	1.83  (loss of water)
CC(=C=C(O)S)CO	2.71
CC1=CC1.O=C(O)S	3.03